Easiest reactions found, calculated (electronic energies, gas phase; reactants and products apart; closed-shell steps only; machine-learned potential, ±3 kJ/mol)

NO[C@H]1O[C@@H]1F.ON/C=C\F

| product | barrier (kJ/mol) | reaction energy (kJ/mol) |
|---|---|---|
| NO[C@H]1O[C@@H]1F.[O-]/[NH+]=C/CF | 191 | -4 |
| NO[C@H]1O[C@@H]1F.O/N=C/CF | 192 | -54 |